Computed activation energies (electronic energies, gas phase; closed-shell steps only)

# FCOC([SiH3])C[SiH3]

| product | barrier (kcal/mol) | kind |
|---|---|---|
| C=C[SiH3].FCO[SiH3] | 36.0 ± 0.5 |  |
| C=[O+][CH-]C[SiH3].F[SiH3] | 40.3 ± 0.5 |  |
| FCO[SiH2]CC[SiH3] | 46.2 ± 0.5 |  |
| COC(C[SiH3])[SiH2]F | 47.3 ± 0.5 |  |
| COC([SiH3])C[SiH2]F | 49.1 ± 0.5 |  |
| OCF.[SiH3]/C=C/[SiH3] | 60.0 ± 0.5 |  |
| OCF.[SiH2]=CC[SiH3] | 68.5 ± 0.5 |  |


# C[C@H](Br)C[C@@H](C)[C@@H]1CO1

| product | barrier (kcal/mol) | kind |
|---|---|---|
| C[C@@H](CC=O)C[C@H](C)Br | 62.9 ± 2.1 |  |
| CC(=O)[C@H](C)C[C@H](C)Br | 63.2 ± 2.1 |  |
| C/C(=C\CO)CC(C)Br | 64.1 ± 0.6 |  |


# N#CN1COO1

| product | barrier (kcal/mol) | kind |
|---|---|---|
| N#C[N+](=O)C[O-] | 12.2 ± 2.0 | ring opening |